Calculated relative energies of isomers, kcal/mol (electronic energies, gas phase; best shapes found)

NC/C=C\C=C\Cc1ccccc1 < NC[C@H]1[C@@H]2[C@H](Cc3ccccc3)[C@H]12 < NCC1C=C1CCc1ccccc1
0.0, 27.4 ± 0.9, 31.7 ± 0.9

C=C(Cl)C(=C)C(C)=O < CC(=O)C1=C(Cl)CC1 < C=C(O)C1=C(Cl)CC1 < C/C(O)=C1/CC=C1Cl < CC(=O)C1=C(CCl)C1
0.0, 1.5 ± 0.6, 11.4 ± 0.6, 14.9 ± 0.6, 29.3 ± 0.6

S=C1COC=N1 < O=C/N=C/C=S < O=C/N=C1\CS1 < O/C=N\C1=CS1
0.0, 13.7 ± 0.4, 17.4 ± 0.4, 42.9 ± 0.5

O=C/C=C\C=C\C(F)(F)F < O=C/C=C\C=C/C(F)(F)F < O=C[C@@H]1[C@@H]2[C@H]1[C@H]2C(F)(F)F < O/C=C1/[C@@H]2[C@H]1[C@H]2C(F)(F)F
0.0, 2.5 ± 0.7, 26.7 ± 0.7, 44.0 ± 0.7

O=C(O)[C@H]1[C@H]2[C@H](B(O)O)[C@@H]12 < OB(O)C1=CC1C=C(O)O < OB(O)[C@@H]1[C@H]2C(=C(O)O)[C@@H]12
0.0, 26.6 ± 0.7, 37.5 ± 0.7

CN/N=C1\C=CCN1C < C/N=N/C1=CCCN1C < CN[N-]C1=CCC=[N+]1C
0.0, 8.6 ± 0.6, 36.3 ± 0.6